Isomers by computed energy, kcal/mol (gas phase, no zero-point energy; best shapes found)

isomer,energy
CC(C)[C@]1(C)OCC(=O)[C@@H]1C,0.0
C/C(C(=O)CO)=C(\C)C(C)C,10.0 ± 0.5
C/C=C(C)/C(C)=C(/CO)OC,36.6 ± 0.5

isomer,energy
CC/C=C(C=O)/C=C/CCO,0.0
O=C[C@H](C1CC1)[C@H]1CCCO1,0.8 ± 0.5
O=C[C@H](C1CC1)[C@@H]1CCCO1,1.1 ± 0.5
O=CC(/C=C/CCO)C1CC1,11.3 ± 0.5
O/C=C(\C=C\CCO)C1CC1,14.7 ± 0.5

isomer,energy
CC1=C(F)S[C@H](C)[C@H]1CF,0.0
CC1=C(F)SCCC1CF,1.1 ± 0.7
C=C[C@H](CF)[C@H](C)C(F)=S,15.2 ± 0.7
C=CSC(F)/C(C)=C\CF,25.2 ± 0.7

isomer,energy
C/C=C1\C=C2C(=O)CC2O1,0.0
C[C@H]1C[C@@H]2OC1=CC2=C=O,31.3 ± 0.4
C[C@H]1C[C@]23O[C@]12C=C3C=O,60.8 ± 0.4

isomer,energy
C=C(C#CC)C=C=N,0.0
C=C1[C@H]2[C@@H]3N=C(C)[C@@]132,45.6 ± 0.6
C=C1C=C2NC(C)=C12,55.4 ± 0.6
C=C1C=C=C1C(C)=N,59.5 ± 2.1

isomer,energy
NC(=O)/C=C/C(C=O)CF,0.0
N=C(O)/C=C/C(C=O)CF,10.2 ± 0.7
N/C(O)=C/C=C(\C=O)CF,10.9 ± 0.7
O=C[C@H](CF)C[C@@H]1NC1=O,32.6 ± 0.7
NC(O)=C=CC(C=O)CF,38.5 ± 0.7

isomer,energy
O=C(Br)CCCl,0.0
O=CC(Br)CCl,12.4 ± 0.4
O/C(Br)=C/CCl,19.2 ± 0.4

isomer,energy
C=N[C@H]1C[C@@H](C)O[C@@H](C)O1,0.0
C=N/C=C/[C@@H](C)O[C@@H](C)O,16.1 ± 0.7
C=CO[C@H](C[C@@H](C)O)N=C,19.8 ± 0.7
C=CO[C@H](C)C[C@@H](O)N=C,19.9 ± 0.7

isomer,energy
B1SCCS1,0.0
[BH2-]1SCC=[S+]1,44.1 ± 0.4
BS/C=C/S,48.4 ± 0.4
BSC1CS1,48.4 ± 0.4
BSCC=S,48.9 ± 0.4

isomer,energy
NCCC(=O)Br,0.0
NCC(=O)CBr,7.2 ± 0.4
NC/C=C(\O)Br,14.8 ± 0.4
OC1(Br)CCN1,17.9 ± 0.4